Lowest calculated barriers found (gas phase, electronic energies; relative to separate molecules; machine-learned potential, ±0.7 kcal/mol)

**C#C/C=C(\N)CC**

| product | barrier (kcal/mol) | reaction energy (kcal/mol) |
|---|---|---|
| C=C=CC(=N)CC | 44.2 | 0.7 |
| C#CCC(=N)CC | 67.7 | 4.8 |
| C=C=C/C(N)=C\C | 78.0 | 4.1 |

* * *

**C=CC=C.Fc1ccc[nH]1**

| product | barrier (kcal/mol) | reaction energy (kcal/mol) |
|---|---|---|
| C=C[C@@H]1C[C@H]2C=C[C@]1(F)N2 | 25.9 | -9.6 |
| FC1=C[C@@H]2CC=CC[C@@H]2N1 | 30.6 | -21.9 |
| C=C[C@@H](C)[C@@H]1C=NC(F)=C1 | 43.5 | -9.8 |
| C/C=C\Cc1cc[nH]c1F | 44.9 | -22.0 |
| C=CCCC1C=NC(F)=C1 | 48.2 | -8.9 |
| C/C=C/Cc1cc[nH]c1F | 72.8 | -23.3 |